Easiest reactions found, calculated (gas phase, electronic energies; relative to separate molecules; products apart, ions in contact; closed-shell steps only; from a machine-learned potential)

Start: CC(=C=NS)C(C)N=O
* C=CC(C)=C=NS.N=O, Ea = 205 ± 3 kJ/mol, ΔE 111 ± 3 kJ/mol
* C=C(C#[N+]S)C(C)N[O-], Ea = 214 ± 9 kJ/mol, ΔE 126 ± 9 kJ/mol  ([1,4] hydrogen shift)

* * *

Start: C[BH2-]/[NH+]=C(\C)CN
* CBNC(C)CN, Ea = 114 ± 2 kJ/mol, ΔE -118 ± 2 kJ/mol  ([1,3] hydrogen shift)
* CBN=C(C)CN.[H][H], Ea = 207 ± 2 kJ/mol, ΔE 43 ± 2 kJ/mol  (loss of hydrogen)
* BN=C(C)CN.C, Ea = 228 ± 2 kJ/mol, ΔE 19 ± 2 kJ/mol  (loss of methane)
* BN/C(C)=C/N.C, Ea = 266 ± 2 kJ/mol, ΔE -11 ± 2 kJ/mol  (loss of methane)

* * *

Start: CC(F)N1CC1(C)C
* C=CN1CC1(C)C.F, Ea = 178 ± 2 kJ/mol, ΔE 73 ± 2 kJ/mol  (loss of hydrogen fluoride)
* C/C=N/CC(C)(C)F, Ea = 238 ± 2 kJ/mol, ΔE -65 ± 2 kJ/mol
* C/C=N/C(C)(C)CF, Ea = 261 ± 2 kJ/mol, ΔE -44 ± 2 kJ/mol
* C=C(C)CNC(C)F, Ea = 268 ± 2 kJ/mol, ΔE -38 ± 2 kJ/mol
* C/C(F)=N\C(C)(C)C, Ea = 278 ± 9 kJ/mol, ΔE -72 ± 2 kJ/mol
* C/C(F)=N/C(C)(C)C, Ea = 291 ± 9 kJ/mol, ΔE -89 ± 2 kJ/mol
* C=C[NH+]1CC1(C)C.[F-], Ea = 301 ± 2 kJ/mol, ΔE 183 ± 2 kJ/mol  (loss of fluoride)
* C=CF.CC1(C)CN1, Ea = 308 ± 2 kJ/mol, ΔE 115 ± 2 kJ/mol

* * *

Start: C=CC/C=C\F.C=NC(C)(O)N1OO1
* CC(O)(NCC/C=C/C=C\F)N1OO1, Ea = 127 ± 4 kJ/mol, ΔE -108 ± 4 kJ/mol  (addition)
* C=CC[C@@H](CF)O[C@](C)(N=C)N1OO1, Ea = 244 ± 4 kJ/mol, ΔE -51 ± 4 kJ/mol  (addition)

* * *

Start: COCCC(C)=C(C)C
* C=CC(C)=C(C)C.CO, Ea = 296 ± 2 kJ/mol, ΔE 56 ± 2 kJ/mol  (loss of methanol)
* CO[C@@H]1C[C@@]1(C)C(C)C, Ea = 309 ± 2 kJ/mol, ΔE 25 ± 2 kJ/mol
* C=O.CCC(C)=C(C)C, Ea = 384 ± 8 kJ/mol, ΔE 38 ± 2 kJ/mol  (loss of formaldehyde)

* * *

Start: C[C@@]1(F)CC[C@H](N)C1=O
* C=C1CCC(N)C1=O.F, Ea = 234 ± 3 kJ/mol, ΔE 52 ± 3 kJ/mol  (loss of hydrogen fluoride)
* CC1=CCC(N)C1=O.F, Ea = 239 ± 3 kJ/mol, ΔE 25 ± 3 kJ/mol  (loss of hydrogen fluoride)
* C[C@@]1(F)CC[C@@H]2N[C@@]21O, Ea = 256 ± 3 kJ/mol, ΔE 80 ± 3 kJ/mol
* CC1(F)CC=CC1=O.N, Ea = 298 ± 3 kJ/mol, ΔE 47 ± 3 kJ/mol  (loss of ammonia)
* C=CC(C)(F)/C(O)=C\N, Ea = 349 ± 9 kJ/mol, ΔE 121 ± 3 kJ/mol

* * *

Start: C/C(C=N)=C/C(O)S
* C/C(=C/N)[C@@H]1S[C@H]1O, Ea = 58 ± 2 kJ/mol, ΔE -10 ± 2 kJ/mol
* CC1=C[C@@H](S)O[C@@H]1N, Ea = 160 ± 2 kJ/mol, ΔE -54 ± 2 kJ/mol
* C/C(C=N)=C/C=S.O, Ea = 166 ± 2 kJ/mol, ΔE 24 ± 2 kJ/mol  (loss of water)
* CC(=C/NS)/C=C/O, Ea = 166 ± 2 kJ/mol, ΔE 42 ± 2 kJ/mol  ([1,5] shift of a group)
* C/C(C=N)=C/C=O.S, Ea = 177 ± 2 kJ/mol, ΔE 33 ± 2 kJ/mol  (loss of hydrogen sulfide)
* C[C@@H](C=N)[C@H]1S[C@H]1O, Ea = 229 ± 2 kJ/mol, ΔE -14 ± 2 kJ/mol

* * *

Start: CC(=C=N)CC/C(O)=C\N
* C[C@@H]1CC[C@@](O)(C=N)C1=N, Ea = 96 ± 3 kJ/mol, ΔE -129 ± 3 kJ/mol
* C[C@@]1(C=N)CCC(=O)[C@H]1N, Ea = 192 ± 3 kJ/mol, ΔE -161 ± 3 kJ/mol

* * *

Start: C/C=C1\C(C)CCON1C
* CC/C(=N\C)C(C)CC=O, Ea = 174 ± 3 kJ/mol, ΔE -143 ± 3 kJ/mol
* C=N/C(=C/C)C(C)CCO, Ea = 237 ± 3 kJ/mol, ΔE -93 ± 3 kJ/mol
* C.C=CC1=CCCON1C, Ea = 343 ± 9 kJ/mol, ΔE 80 ± 3 kJ/mol  (loss of methane)

* * *

Start: CB1C=C1N.NC1=CCN1
* CB1C[C@@]1(N)[C@H]1CN=C1N, Ea = 136 ± 3 kJ/mol, ΔE -57 ± 3 kJ/mol  (addition)

* * *

Start: SC1CC=CCO1
* OC/C=C\CC=S, Ea = 180 ± 2 kJ/mol, ΔE 63 ± 2 kJ/mol
* C=CC=C.O=CS, Ea = 209 ± 2 kJ/mol, ΔE 79 ± 2 kJ/mol  (retro-[4+2] cycloaddition)
* C1=CCOC=C1.S, Ea = 235 ± 2 kJ/mol, ΔE 72 ± 2 kJ/mol  (loss of hydrogen sulfide)
* C=CCCOC=S, Ea = 242 ± 2 kJ/mol, ΔE 32 ± 2 kJ/mol
* C1C[C@@H]2C[C@H](O1)S2, Ea = 245 ± 9 kJ/mol, ΔE 15 ± 2 kJ/mol
* C=CCCC(=O)S, Ea = 307 ± 2 kJ/mol, ΔE -34 ± 2 kJ/mol
* OC/C=C\C=C\S, Ea = 312 ± 2 kJ/mol, ΔE 44 ± 2 kJ/mol

* * *

Start: CCCN1CCCN1
* CC/C=N/CCCN, Ea = 291 ± 2 kJ/mol, ΔE -60 ± 2 kJ/mol
* CCC[NH+]1C[CH-]CN1, Ea = 329 ± 2 kJ/mol, ΔE 299 ± 2 kJ/mol  (hydrogen shift)
* C=CCN(N)CCC, Ea = 487 ± 2 kJ/mol, ΔE 60 ± 2 kJ/mol